Calculated reactions, lowest barriers found (gas phase, no zero-point energy; reactants and products apart; closed-shell steps only; machine-learned potential)

reaction, barrier, reaction energy (kJ/mol)
C/N=C(\F)C=C=C(F)CS>>C/N=C(F)/C=C/C1(F)CS1,126 ± 3,-81 ± 3
C/N=C(\F)C=C=C(F)CS>>CN/C(F)=C\C1=C(F)C1S,228 ± 3,95 ± 3
C/N=C(\F)C=C=C(F)CS>>C/N=C(\F)CC#CF.C=S,235 ± 3,189 ± 3
C/N=C(\F)C=C=C(F)CS>>CNC(F)=C=C=C(F)CS,270 ± 3,80 ± 3
C/N=C(\F)C=C=C(F)CS>>C/N=C(\F)CC1=C(F)CS1,275 ± 3,-62 ± 3
FCC(=S)Cl.NNSCS>>NN(SCS)C(S)(Cl)CF,87 ± 3,-78 ± 3
FCC(=S)Cl.NNSCS>>NNSCSC(S)(Cl)CF,107 ± 3,-81 ± 3
CO/C=C/CF>>COC/C=C/F,311 ± 2,22 ± 2
CO/C=C/CF>>C=C=COC.F,318 ± 2,114 ± 2
CO/C=C/CF>>CC(C=O)CF,320 ± 2,-75 ± 2
CO/C=C/CF>>CO[C@H]1C[C@@H]1F,352 ± 2,57 ± 2
CO/C=C/CF>>C=CCF.C=O,436 ± 2,63 ± 2
CC(=O)OP(=O)(O)O.CCO>>CCOP(O)(O)(O)OC(C)=O,110 ± 3,39 ± 3
CC(=O)OP(=O)(O)O.CCO>>CCOC(C)(O)OP(=O)(O)O,142 ± 3,-21 ± 3
CC(=O)OP(=O)(O)O.F>>CC(=O)OP(O)(O)(O)F,42 ± 3,-33 ± 3
CC(=O)OP(=O)(O)O.F>>CC(=O)F.O=P(O)(O)O,62 ± 3,5 ± 3
CC1CN=C=C(F)C1=O>>C=CC.N#CC(F)=C=O,112 ± 3,18 ± 3
CC1CN=C=C(F)C1=O>>C=NC#CF.CC=C=O,300 ± 3,193 ± 3
CC1CN=C=C(F)C1=O>>CC(=C=O)CN=C=CF,321 ± 3,7 ± 3
CC1CN=C=C(F)C1=O>>CC1=C(O)C(F)=C=NC1,345 ± 3,72 ± 3
NCO/C=C/C(=O)O>>C=N.O=CCC(=O)O,154 ± 2,72 ± 2
NCO/C=C/C(=O)O>>C=N.O=C(O)/C=C/O,189 ± 2,81 ± 2
NCO/C=C/C(=O)O>>NCC(C=O)C(=O)O,193 ± 2,-28 ± 2
NCO/C=C/C(=O)O>>C=COCN.O=C=O,279 ± 2,-2 ± 2
NCO/C=C/C(=O)O>>N[C@H]1O[C@@H]1C=C(O)O,317 ± 2,107 ± 2
COC(=O)ON.COC(C)(O)F>>CO[C@](C)(F)O[C@](O)(OC)ON,159 ± 4,20 ± 4
COC(=O)ON.COC(C)(O)F>>CO.COC(C)(F)OC(=O)ON,220 ± 4,43 ± 4
C=COCc1ccc(Cl)cc1>>C=C1C=CC(Cl)=CC1CC=O,187 ± 3,50 ± 3
C=COCc1ccc(Cl)cc1>>ClC1=C[C@H]2C3=C[C@@H]1C[C@@H]2OC3,245 ± 3,130 ± 3
C=COCc1ccc(Cl)cc1>>ClC1=C[C@H]2C[C@@H]3OCC2=C[C@H]13,295 ± 3,259 ± 3
C/C=N/C(C)(C)SP>>C/C=[N+](\P)C(C)(C)[S-],157 ± 2,131 ± 2
C/C=N/C(C)(C)SP>>C=CNC(C)(C)SP,284 ± 2,23 ± 2
C/C=N/C(C)(C)SP>>CC#N.CC(C)=S.P,294 ± 2,126 ± 2
C/C=N/C(C)(C)SP>>C.CC1(C)N=CPS1,357 ± 2,-15 ± 2
CC(C)(C)CO/C=C\O>>CC(C)(C)CO[C]CO,263 ± 2,189 ± 2
CC(C)(C)CO/C=C\O>>CC(C)(C)COCC=O,291 ± 2,-19 ± 2
Cc1ccc(CO/C=C\CC(=O)O)cc1>>C/C=C\OCc1ccc(C)cc1.O=C=O,312 ± 3,-23 ± 3